Isomers, calculated energies in kcal/mol (gas phase, electronic energies; best shapes found)

| isomer | energy |
|---|---|
| CCC/C=C(/C)C(C)=N | 0 |
| C/C=C(C)\C(C)=N\CC | 6 ± 1 |
| C=C/C(C)=C(/C)NCC | 9 ± 1 |

| isomer | energy |
|---|---|
| CO[C@](C)(C=O)[C@@H](C)O | 0 |
| CO[C@@]1(C)[C@@H](C)O[C@H]1O | 7 ± 1 |
| C[OH+][C-](C)C(C)OC=O | 60 ± 1 |

| isomer | energy |
|---|---|
| C=C(C#N)C(O)=S | 0 |
| CC(=O)C(=S)C#N | 7 ± 1 |
| CC1(C#N)SC1=O | 7 ± 1 |
| CC(=S)C(=O)C#N | 9 ± 1 |
| CC1(C#N)OC1=S | 25 ± 1 |

| isomer | energy |
|---|---|
| CC(C)(C)C1=NCCC1F | 0 |
| C=N/C(=C(\C)F)C(C)(C)C | 24 ± 1 |
| C/C=N\C(=C\F)C(C)(C)C | 25 ± 1 |
| C=NC(C(=C)F)C(C)(C)C | 25 ± 1 |
| CC(C)(C)C1=[NH+][CH-]CC1F | 35 ± 1 |
| C=N[C@]1(C(C)(C)C)C[C@@H]1F | 37 ± 1 |
| CC(C)(C)[C@]1(F)[C@H]2CCN21 | 37 ± 1 |

| isomer | energy |
|---|---|
| CC(=O)OCC(=O)O | 0 |
| CC1(O)OCC(=O)O1 | 9 ± 1 |
| CC(=O)OC(=O)CO | 13 ± 1 |

| isomer | energy |
|---|---|
| CC(=O)/C(Br)=C(\C)C(C)=C=O | 0 |
| CC(=O)C/C(=C/Br)C(C)=C=O | 3 ± 1 |
| C=C(C(C)=C=O)/C(Br)=C(\C)O | 5 ± 1 |
| C=C(C(C)=C=O)/C(Br)=C(/C)O | 9 ± 1 |
| CC(=C=O)C1=C(Br)C(C)(O)C1 | 12 ± 1 |
| C/C(C=O)=C1\C[C@]2(O)C[C@]12Br | 24 ± 1 |

| isomer | energy |
|---|---|
| C[C@]1(CCO)C[C@H]([SiH3])CO1 | 0 |
| C[C@]1(CCO)C[C@@H]([SiH3])CO1 | 3 ± 1 |
| C[C@]1(O)CCOC[C@@H]([SiH3])C1 | 4 ± 1 |
| C=C([SiH3])CC(C)(O)CCO | 11 ± 1 |

| isomer | energy |
|---|---|
| C/C=N\C/C=C(/C)C(O)CC | 0 |
| CC[C@H](O)[C@@]1(C)[C@@H](C)N2C[C@H]21 | 16 ± 1 |
| CCC(O)C1(C)[C-](C)[NH+]2CC21 | 73 ± 1 |

| isomer | energy |
|---|---|
| C[C@H]1CC[C@@](C)(N)C1=N | 0 |
| C=CC(C)(N)C(=N)CC | 20 ± 1 |
| C=CC(C)(N)/C(N)=C/C | 23 ± 1 |
| C=C[C@]1(N)[C@H](C)[C@@]1(C)N | 33 ± 1 |

| isomer | energy |
|---|---|
| CC1=C([S-])CC(=O)N=[NH+]1 | 0 |
| C=C1NN=C(C)C(=S)O1 | 6 ± 1 |
| C=C1N=[NH+]C(C)=C([S-])O1 | 19 ± 1 |
| C=C1N=NC(C)C(=S)O1 | 19 ± 1 |
| CC12CC(=NN1)OC2=S | 70 ± 2 |